Lowest calculated barriers found (gas phase, electronic energies; products apart; ±2 kJ/mol)

product, barrier, reaction energy (kJ/mol)

# C#CCC(=S)OC
C#CCC(=O)SC	212	-56  ([1,3] shift of a group)
COc1cccs1	224	-144
COC1C=C=CS1	267	169
C=C=CC(=S)OC	311	-17  ([1,3] shift of a group)
C#CC=C=S.CO	317	137  (loss of methanol)
C#CCC=S.C=O	330	116  (loss of formaldehyde)